Computed reactions and barriers (gas phase, electronic energies; products apart; ±0.8 kcal/mol)

C=C[C@@H](CF)C[C@@H](C=C)C([NH2:1])=[O:2]>>C=C[C@@H](CF)C[C@@H](C=C)C(=[NH:1])[OH:2]
broken N1-H3; formed O2-H3
activation energy 50.7 kcal/mol, reaction energy 11.4 kcal/mol

C=C[C@@H](CF)C[C@@H:1](C=[CH2:2])[C:3](=O)[NH2:4]>>C=CC(CF)C/[CH:1]=C/[CH3:2].O=[C:3]=[NH:4]
broken C1-C3, N4-H5; formed C2-H5
activation energy 58.1 kcal/mol, reaction energy 15.0 kcal/mol

C=C[C@@H](CF)C[C@@H:1](C=[CH2:2])[C:3](=O)[NH2:4]>>C=CC(CF)C/[CH:1]=C\[CH3:2].O=[C:3]=[NH:4]
broken C1-C3, N4-H5; formed C2-H5
activation energy 59.5 kcal/mol, reaction energy 15.6 kcal/mol

C=C[C@@H](CF)C[C@H](C(=O)[NH2:3])[CH:1]=[CH2:2]>>C=C[C@@H](CF)C[C@@H]1C(=O)[NH:3][CH2:2][CH2:1]1
broken N3-H4; formed C1-H4, C2-N3
activation energy 84.0 kcal/mol, reaction energy -14.3 kcal/mol

C=C[C@@H](CF)C[C@@H:1](C=C)[C:2](=O)[NH2:3]>>C=CC(CF)C[CH2:1]C=C.O=[C:2]=[NH:3]
broken C1-C2, N3-H4; formed C1-H4
activation energy 89.1 kcal/mol, reaction energy 17.8 kcal/mol